Lowest calculated barriers found (electronic energies, gas phase; products apart; closed-shell steps only; machine-learned potential)

# FC1N=C=C(Cl)SN1
- N#CC(=S)Cl.N=CF: activation energy 5.9 ± 0.6 kcal/mol   ΔE -23.4 ± 0.6 kcal/mol  (retro-[4+2] cycloaddition)
- F/C=N/C#CCl.N=S: activation energy 46.1 ± 0.6 kcal/mol   ΔE 45.8 ± 2.1 kcal/mol  (retro-[4+2] cycloaddition)
- ClC1=C=NC=NS1.F: activation energy 48.4 ± 0.6 kcal/mol   ΔE 3.0 ± 0.6 kcal/mol  (loss of hydrogen fluoride)

* * *

# FC1=C(Br)C=COC1
- C=C(F)/C(Br)=C\C=O: activation energy 25.6 ± 0.6 kcal/mol   ΔE 2.0 ± 0.6 kcal/mol  (ring opening)
- FC1=COCC=C1Br: activation energy 51.1 ± 0.6 kcal/mol   ΔE 4.0 ± 0.6 kcal/mol  ([1,5] hydrogen shift)
- FC1=C(Br)CC=[O+][CH-]1: activation energy 57.4 ± 0.6 kcal/mol   ΔE 35.9 ± 0.6 kcal/mol  (hydrogen shift)
- F[C@@H]1C(Br)=C[C@H]2O[C@@H]12: activation energy 79.1 ± 0.6 kcal/mol   ΔE 8.8 ± 0.6 kcal/mol
- FC1=C=CC(Br)OC1: activation energy 79.5 ± 2.1 kcal/mol   ΔE 41.7 ± 0.6 kcal/mol  ([1,3] shift of a group)

* * *

# C[C@@H]1CO[C@](C)(N)C[C@H]1S
- CC(=N)C[C@@H](S)[C@H](C)CO: activation energy 57.6 ± 0.7 kcal/mol   ΔE 11.6 ± 0.7 kcal/mol
- C=C(N)C[C@@H](S)[C@H](C)CO: activation energy 65.6 ± 0.7 kcal/mol   ΔE 16.4 ± 0.7 kcal/mol
- C/C(N)=C/[C@@H](S)[C@H](C)CO: activation energy 65.9 ± 0.7 kcal/mol   ΔE 15.5 ± 0.7 kcal/mol
- CC1=CCC(C)(N)OC1.S: activation energy 76.6 ± 0.7 kcal/mol   ΔE 19.0 ± 0.7 kcal/mol  (loss of hydrogen sulfide)
- C=C1C[C@@H](S)[C@H](C)CO1.N: activation energy 83.9 ± 0.7 kcal/mol   ΔE 21.4 ± 0.7 kcal/mol  (loss of ammonia)
- CC(=N)OC[C@@H](C)[C@@H](C)S: activation energy 100.0 ± 0.7 kcal/mol   ΔE 7.1 ± 0.7 kcal/mol